Isomers by computed energy, eV (gas phase, no zero-point energy; best shapes found)

| isomer | energy |
|---|---|
| CCO[C@@]1(C)SCO[C@H]1C | 0.00 |
| CCOC1(C)CCOCS1 | 0.24 ± 0.03 |
| C=CC(C)(OCC)SCO | 0.69 ± 0.03 |

| isomer | energy |
|---|---|
| C=C1CCCCN1CC | 0.00 |
| C=CCC/C(C)=N/CC | 0.53 ± 0.03 |
| C=CCCC(=C)NCC | 0.66 ± 0.03 |

| isomer | energy |
|---|---|
| O=C=C1C(=O)CCC1=O | 0.00 |
| O=C=C1C(=O)CC=C1O | 0.68 ± 0.02 |
| O=C=CCC(=O)C=C=O | 1.28 ± 0.02 |

| isomer | energy |
|---|---|
| C#C/N=C(/OC)C(O)=C(C)C | 0.00 |
| COC1=C(O)C(C)(C)C=C=N1 | 0.61 ± 0.04 |
| COC1=NC#CC(C)(C)C1O | 1.24 ± 0.04 |

| isomer | energy |
|---|---|
| C[C@@H]1CCCO[C@@]1(C)CN | 0.00 |
| C/C(=C\N)C(C)CCCO | 0.51 ± 0.03 |
| C=C(CN)C(C)CCCO | 0.77 ± 0.03 |

| isomer | energy |
|---|---|
| N#CC1CCCS1 | 0.00 |
| C1=CCCCSN=1 | 2.06 ± 0.02 |
| C=CC/C=C/N=S | 2.46 ± 0.09 |